Easiest reactions found, calculated (gas phase, no zero-point energy; machine-learned potential, ±0.6 kcal/mol)

reaction, reaction energy, barrier (kcal/mol)
C=NCCC(=O)CN=C>>C=NCOC(=C)CN=C,18,48
C=NCCC(=O)CN=C>>C=NC/C=C1/CNCO1,2,52
C=NCCC(=O)CN=C>>C=NCCC1C=NCO1,-4,58
C=NCCC(=O)CN=C>>C=N/C=C(/O)CCN=C,6,64